Loss of methylamine: 5 computed examples (gas phase, electronic energies; products apart; closed-shell steps only; ±0.6 kcal/mol)

barrier, reaction energy in kcal/mol
C=C=C(N=C(O)O)NC>>C=C=C=NC(=O)O.CN  24.1  +24.2
CNC(=O)CSCO>>CN.O=C1CSCO1  40.9  +18.1
CNCNC1CCCO1>>C=NC1CCCO1.CN  53.6  +16.5
C=C(C)C(C)(C)CSNC>>C=C(C)C(C)(C)C=S.CN  54.8  +11.4
CNC(N)(OC)N1C=NCC1>>CN.COC(=N)N1C=NCC1  55.3  +7.7